Calculated reactions, lowest barriers found (electronic energies, gas phase; products apart, ions in contact; ±0.6 kcal/mol)

From CC/C=C/C(=S)CO

| product | barrier (kcal/mol) | reaction energy (kcal/mol) |
|---|---|---|
| CC/C=C/C1(S)CO1 | 53 | 21 |
| C=O.CCCC=C=S | 63 | 29 |
| C/C=C/C=C(/S)CO | 66 | 4 |
| CCC=C=C(S)CO | 67 | 20 |
| C=O.CC/C=C/C=S | 97 | 23 |

From NC(N)F

| product | barrier (kcal/mol) | reaction energy (kcal/mol) |
|---|---|---|
| F.N=CN | 30 | 9 |
| N=C[NH3+].[F-] | 56 | 46 |
| N=C(N)F.[H][H] | 94 | 23 |
| NCNF | 103 | 55 |

From C#CC(N)(Cl)/C=C(/C)O

| product | barrier (kcal/mol) | reaction energy (kcal/mol) |
|---|---|---|
| C#C/C(N)=C/C(C)=O.Cl | 4 | -6 |
| C#CC(=N)/C=C(/C)O.Cl | 18 | -1 |
| C=C1[C@@H](C(C)=O)[C@@]1(N)Cl | 49 | -5 |
| C=C(O)[C@@H]1C(=C)[C@@]1(N)Cl | 58 | 4 |
| C#CC(N)(Cl)CC(C)=O | 64 | -10 |

From C/C=C\NN(N)C(C)=S

| product | barrier (kcal/mol) | reaction energy (kcal/mol) |
|---|---|---|
| C/C(=N\N)SC(C)C=N | 28 | -20 |